Calculated reaction energies (electronic energies, gas phase; closed-shell steps only; machine-learned potential, ±1.3 kJ/mol)

reactant: CO[C@@H:1]1[C@H:2](C)[C:3]1(C)C
product: CO[C:1]([CH2:2]C)=[C:3](C)C
bonds: broken C1–H4, C2–C3; formed C2–H4
reaction energy: -36 kJ/mol